Calculated barriers for different R in [R]N(C(=O)O)C(F)(F)F (loss of carbon dioxide) (electronic energies, gas phase; products apart; lowest routes found; ±4 kJ/mol)

R = dimethylphosphino: CP(C)N(C(=O)O)C(F)(F)F → CP(C)NC(F)(F)F.O=C=O

barrier, reaction energy (kJ/mol)
- dimethylphosphino  167  -41
- 4-fluorophenyl  173  -33
- trimethylsilyl  184  -30
- carboxymethyl  185  -31
- H  194  -24